Calculated reaction path (gas phase, electronic energies; ±0.03 eV)

CS(=O)CC=[NH2+] → C[S+](O)CC=N ([1,5] hydrogen shift)

Start (Å)
C 0.976 1.078 -0.171
C 1.061 -0.149 0.664
N -0.052 1.837 -0.148
S -0.558 -0.919 1.065
C -0.895 -1.658 -0.530
O -1.502 0.233 1.213
H 1.816 1.364 -0.797
H 1.499 0.132 1.625
H 1.717 -0.886 0.205
H -0.091 2.679 -0.706
H -0.872 1.495 0.420
H -1.886 -2.097 -0.441
H -0.891 -0.910 -1.318
H -0.162 -2.443 -0.712

Saddle point (Å), 0.12 eV above the start
C 0.996 1.119 -0.162
C 1.092 -0.131 0.662
N -0.106 1.755 -0.223
S -0.514 -0.884 1.054
C -0.904 -1.607 -0.530
O -1.450 0.326 1.199
H 1.892 1.469 -0.666
H 1.566 0.106 1.616
H 1.705 -0.886 0.171
H -0.127 2.607 -0.770
H -1.010 1.166 0.478
H -1.922 -1.978 -0.441
H -0.835 -0.868 -1.324
H -0.223 -2.439 -0.695

Product (Å), 0.05 eV from the start
C 1.035 1.092 -0.196
C 1.110 -0.123 0.691
N -0.075 1.678 -0.389
S -0.477 -0.893 1.055
C -0.938 -1.521 -0.545
O -1.438 0.314 1.322
H 1.978 1.433 -0.618
H 1.547 0.142 1.656
H 1.734 -0.905 0.255
H -0.007 2.496 -0.986
H -1.208 1.027 0.635
H -1.961 -1.877 -0.445
H -0.864 -0.748 -1.305
H -0.277 -2.361 -0.758

Changing bonds at start, saddle and product (Å; atoms numbered as listed): N3–H11 1.05, 1.29, 1.66; O6–H11 1.62, 1.19, 1.02


C=C[C@@H]1ON(S)C[C@@H]1C → C=C[C@H](O)[C@@H](C)CN=S

Start (Å)
C -0.293 -1.613 2.406
C 0.168 -1.350 1.186
C -0.550 -0.474 0.219
O -0.752 -1.245 -0.984
N -0.865 -0.324 -2.067
S -2.432 0.351 -2.196
C 0.203 0.633 -1.768
C 0.194 0.808 -0.243
C 1.591 1.008 0.322
H 0.256 -2.240 3.093
H -1.238 -1.209 2.746
H 1.105 -1.775 0.850
H -1.526 -0.208 0.634
H -2.468 1.178 -1.127
H 0.045 1.553 -2.324
H 1.139 0.172 -2.082
H -0.417 1.670 0.027
H 1.572 1.087 1.409
H 2.245 0.178 0.055
H 2.030 1.921 -0.076

Saddle point (Å), 1.57 eV above the start
C 0.239 -1.790 2.148
C 0.260 -1.368 0.885
C -0.661 -0.312 0.376
O -1.444 -0.883 -0.724
N -0.857 -0.344 -2.124
S -2.269 0.652 -2.491
C 0.298 0.435 -1.657
C 0.009 0.916 -0.242
C 1.233 1.412 0.506
H 0.923 -2.549 2.499
H -0.466 -1.386 2.862
H 0.963 -1.788 0.176
H -1.386 -0.038 1.142
H -2.345 -0.209 -1.032
H 0.441 1.256 -2.356
H 1.175 -0.216 -1.674
H -0.741 1.704 -0.304
H 0.988 1.663 1.537
H 2.021 0.659 0.524
H 1.628 2.307 0.027

Product (Å), -0.57 eV from the start
C 1.108 -1.881 1.531
C 0.352 -1.517 0.498
C -0.767 -0.520 0.587
O -1.964 -1.051 0.039
N -0.786 0.001 -2.310
S -1.385 0.727 -3.561
C 0.136 0.742 -1.458
C -0.415 0.843 -0.031
C 0.590 1.600 0.826
H 1.904 -2.603 1.425
H 0.940 -1.468 2.518
H 0.521 -1.960 -0.478
H -0.989 -0.346 1.642
H -1.824 -1.132 -0.912
H 0.338 1.736 -1.864
H 1.064 0.165 -1.436
H -1.352 1.406 -0.073
H 0.194 1.764 1.827
H 1.520 1.038 0.919
H 0.821 2.573 0.392

Changing bonds at start, saddle and product (Å; atoms numbered as listed): O4–N5 1.43, 1.61, 2.83; S6–H14 1.35, 1.70, 3.27; O4–H14 2.97, 1.17, 0.96


N#CC1CSSCC1=O → C=C(C#N)C(=O)CSS

Start (Å)
N 2.896 -1.493 0.544
C 1.909 -0.990 0.219
C 0.645 -0.404 -0.219
C -0.459 -1.486 -0.216
S -2.127 -0.758 -0.177
S -1.783 0.961 -1.222
C -0.737 1.767 0.021
C 0.247 0.796 0.649
O 0.678 0.965 1.759
H 0.764 -0.045 -1.243
H -0.336 -2.136 -1.078
H -0.388 -2.080 0.694
H -1.332 2.218 0.812
H -0.172 2.548 -0.496

Saddle point (Å), 2.54 eV above the start
N 2.756 -2.052 0.052
C 1.840 -1.337 0.042
C 0.667 -0.538 0.004
C -0.646 -1.226 0.253
S -1.573 -0.710 -1.277
S -1.980 1.223 -0.779
C -0.568 1.629 0.333
C 0.762 0.893 0.103
O 1.783 1.553 0.017
H -0.126 -0.488 -1.546
H -0.559 -2.309 0.213
H -1.242 -0.925 1.113
H -0.922 1.461 1.348
H -0.387 2.689 0.175

Product (Å), 0.69 eV from the start
N 3.336 -1.280 0.276
C 2.243 -0.910 0.372
C 0.870 -0.497 0.485
C -0.069 -1.396 0.816
S -2.195 -0.425 -1.807
S -1.389 1.430 -1.563
C -0.812 1.457 0.167
C 0.611 0.958 0.258
O 1.542 1.721 0.125
H -1.095 -1.083 -2.207
H 0.198 -2.427 0.998
H -1.106 -1.119 0.906
H -1.525 0.926 0.790
H -0.804 2.511 0.437

Changing bonds at start, saddle and product (Å; atoms numbered as listed): C3–H10 1.09, 1.74, 3.38; C4–S5 1.82, 1.86, 3.51; S5–H10 3.16, 1.49, 1.34